Easiest computed reactions found for N=CC(=O)O, by partner (electronic energies, gas phase; reactants and products apart; ±0.6 kcal/mol)

| partner | products | barrier (kcal/mol) | reaction energy (kcal/mol) |
|---|---|---|---|
| nitrone | CN(O)COC(=O)C=N | -1.6 | -12.7 |
| N,N-dimethylvinylamine | CC(OC(=O)C=N)N(C)C | 10.8 | -14.9 |
| methyl vinyl ether | COC(C)OC(=O)C=N | 19.8 | -20.2 |
| methyl azide | CN1N=NNC1C(=O)O | 20.2 | -11.5 |
| hydrogen sulfide | NC(S)C(=O)O | 27.7 | -18.5 |
| isoprene | C=CC(C)(C)OC(=O)C=N | 30.2 | -12.7 |
| hydrazine | N=CC(O)(O)NN | 32.2 | -5.8 |
| pyridine | O=C(O)[C@@H]1N[C@H]2C=C[C@@H]1N=C2 | 32.3 | 4.6 |
| dimethylamine | CN(C)C(=O)C=N.O | 34.1 | -6.3 |